Lowest calculated barriers found (electronic energies, gas phase; products apart; closed-shell steps only; machine-learned potential)

reactant: N=C=C=NC1=CCNC1
product: N=C1[C]N=C2CNCC12
barrier: 143 ± 3 kJ/mol
reaction energy: 93 ± 9 kJ/mol

reactant: N=C=C=NC1=CCNC1
product: [NH-]C=C=NC1=CC[NH+]=C1
barrier: 181 ± 9 kJ/mol
reaction energy: 85 ± 9 kJ/mol

reactant: N=C=C=NC1=CCNC1
product: N=C=C=N[C-]1C=C[NH2+]C1
barrier: 285 ± 3 kJ/mol
reaction energy: 139 ± 3 kJ/mol

reactant: N=C=C=NC1=CCNC1
product: C=NCC(=C)N=C=C=N
barrier: 364 ± 3 kJ/mol
reaction energy: 52 ± 3 kJ/mol

---

reactant: OC1(F)COO1
product: C=O.O=C(O)F
barrier: 121 ± 9 kJ/mol
reaction energy: -283 ± 2 kJ/mol

reactant: OC1(F)COO1
product: F.O=C1COO1
barrier: 150 ± 2 kJ/mol
reaction energy: -10 ± 2 kJ/mol

reactant: OC1(F)COO1
product: O=C(F)COO
barrier: 165 ± 2 kJ/mol
reaction energy: -69 ± 2 kJ/mol

---

reactant: CC/C(=C/CO)CF
product: C=C(/C=C/O)CC.F
barrier: 263 ± 2 kJ/mol
reaction energy: 11 ± 2 kJ/mol

reactant: CC/C(=C/CO)CF
product: C=C/C(=C/F)CC.O
barrier: 273 ± 2 kJ/mol
reaction energy: 25 ± 2 kJ/mol

---

reactant: FC(F)(F)OC1=CCCC1
product: FC1=CCCC1.O=C(F)F
barrier: 313 ± 3 kJ/mol
reaction energy: 49 ± 3 kJ/mol

reactant: FC(F)(F)OC1=CCCC1
product: FC(F)(F)O[C@@H]1[C@@H]2CC[C@@H]21
barrier: 358 ± 9 kJ/mol
reaction energy: 124 ± 3 kJ/mol

---

reactant: CC#CC(=O)C(=N)CC
product: CC=C=C=O.CCC#N
barrier: 174 ± 3 kJ/mol
reaction energy: 48 ± 3 kJ/mol

reactant: CC#CC(=O)C(=N)CC
product: C=C=C=C([O-])C(=[NH2+])CC
barrier: 239 ± 3 kJ/mol
reaction energy: 104 ± 3 kJ/mol

reactant: CC#CC(=O)C(=N)CC
product: C=C=C=C(O)C(=N)CC
barrier: 253 ± 3 kJ/mol
reaction energy: 73 ± 3 kJ/mol

reactant: CC#CC(=O)C(=N)CC
product: C/C=C1/N=C(CC)C1=O
barrier: 349 ± 3 kJ/mol
reaction energy: -22 ± 3 kJ/mol

---

reactant: C=C1[C@@H](C)C(=S)[C@]12CN2
product: C=[NH+]C1=C([S-])C(C)C1=C
barrier: 129 ± 3 kJ/mol
reaction energy: -9 ± 3 kJ/mol

reactant: C=C1[C@@H](C)C(=S)[C@]12CN2
product: C=C1C(C=N)=C(S)C1C
barrier: 210 ± 9 kJ/mol
reaction energy: -58 ± 3 kJ/mol

reactant: C=C1[C@@H](C)C(=S)[C@]12CN2
product: C=NC1=C(S)C(C)C1=C
barrier: 220 ± 3 kJ/mol
reaction energy: -35 ± 3 kJ/mol